Lowest calculated barriers found (gas phase, electronic energies; ±0.5 kcal/mol)

Reactions of CC(C)(Br)C#CN
- CC(C)=C=C(N)Br: reaction energy -1 kcal/mol   barrier 30 kcal/mol  ([1,3] shift of a group)
- CC(C#CN)CBr: reaction energy 2 kcal/mol   barrier 59 kcal/mol